Lowest calculated barriers found (gas phase, no zero-point energy; products apart)

Reactions of C[C@H](C=S)[C@H]1CNC[C@@H]1Cl

| product | barrier (eV) | reaction energy (eV) | kind |
|---|---|---|---|
| CC(C=S)C1=CCNC1.Cl | 2.32 ± 0.03 | 0.76 ± 0.03 | loss of hydrogen chloride |
| C/C=C\S.ClC1=CCNC1 | 2.32 ± 0.03 | 1.10 ± 0.03 |  |
| C/C(=C/S)[C@H]1CNC[C@@H]1Cl | 2.81 ± 0.03 | -0.01 ± 0.03 | [1,3] hydrogen shift |
| C[C@H](C=S)[C@H]1C[NH2+]C[C-]1Cl | 3.08 ± 0.03 | 2.72 ± 0.03 | hydrogen shift |

* * *

Reactions of CCOC(C)(CN)C(=S)C=O

| product | barrier (eV) | reaction energy (eV) | kind |
|---|---|---|---|
| CCO[C@]1(C)CN[C@@H](O)C1=S | 1.41 ± 0.03 | -0.26 ± 0.03 |  |
| C=N.CCO/C(C)=C(/S)C=O | 1.52 ± 0.03 | 0.75 ± 0.03 |  |
| CCO[C@]1(C)CN[C@H](O)C1=S | 1.61 ± 0.03 | -0.20 ± 0.03 |  |
| CCOC(C)([C]S)CN.[C-]#[O+] | 2.57 ± 0.03 | 2.02 ± 0.03 | loss of carbon monoxide |

* * *

Reactions of C/C=C(C)/N=C(/C)C=C=N

| product | barrier (eV) | reaction energy (eV) | kind |
|---|---|---|---|
| CC/C(C)=N\C(C)=C/C#N | 0.85 ± 0.03 | -1.17 ± 0.03 | [1,7] hydrogen shift |
| CC1=CC(=N)[C@]2(C)[C@@H](C)N12 | 1.19 ± 0.09 | -0.63 ± 0.03 |  |
| C=C(C=C=N)N/C(C)=C/C | 2.84 ± 0.03 | 0.32 ± 0.03 | [1,3] hydrogen shift |

* * *

Reactions of C=CC(C)(F)/C(C)=C\O

| product | barrier (eV) | reaction energy (eV) | kind |
|---|---|---|---|
| C[C@H]1[C@@](C)(C=O)[C@@]1(C)F | 1.48 ± 0.03 | -0.05 ± 0.03 |  |
| CC1=CO[C@H](C)[C@@]1(C)F | 2.21 ± 0.03 | -0.63 ± 0.03 |  |

* * *

Reactions of C=NCN1[S+]2[CH-]C12F

| product | barrier (eV) | reaction energy (eV) | kind |
|---|---|---|---|
| C=NC/N=C(\F)C=S | 0.98 ± 0.09 | -1.02 ± 0.02 |  |
| C=NC/N=C(/F)C=S | 1.57 ± 0.09 | -0.81 ± 0.02 |  |
| C=NS/C=C(/F)N=C | 2.46 ± 0.03 | -0.62 ± 0.02 |  |

* * *

Reactions of [BH3-]/[O+]=C(/C)CCCl

| product | barrier (eV) | reaction energy (eV) | kind |
|---|---|---|---|
| BOC(C)CCCl | 0.69 ± 0.02 | -1.57 ± 0.02 | [1,3] hydrogen shift |

* * *

Reactions of CCOC(C)(O)CN

| product | barrier (eV) | reaction energy (eV) | kind |
|---|---|---|---|
| CC(=O)CN.CCO | 2.11 ± 0.02 | 0.62 ± 0.02 | loss of ethanol |
| C=C(O)CN.CCO | 2.74 ± 0.02 | 1.05 ± 0.02 | loss of ethanol |
| C/C(O)=C/N.CCO | 2.81 ± 0.02 | 0.88 ± 0.02 | loss of ethanol |
| C=C(CN)OCC.O | 2.84 ± 0.02 | 0.97 ± 0.02 | loss of water |
| CCO/C(C)=C/N.O | 3.03 ± 0.02 | 0.95 ± 0.02 | loss of water |
| CCOC(C)=O.CN | 3.66 ± 0.02 | 0.13 ± 0.02 | loss of methylamine |

* * *

Reactions of CNC1=CCP(S)C1O

| product | barrier (eV) | reaction energy (eV) | kind |
|---|---|---|---|
| CN[C@]12CCP(S1)[C@@H]2O | 0.85 ± 0.03 | 0.01 ± 0.03 |  |
| C=C[C@H](NC)[C@@H](O)P=S | 1.95 ± 0.03 | 1.04 ± 0.03 |  |
| C=C[C@H](NC)[C@H](O)P=S | 2.06 ± 0.03 | 1.04 ± 0.03 |  |
| CN[C@]12CCP(S)[C@H]1O2 | 2.24 ± 0.03 | 0.55 ± 0.03 |  |
| C/C=C(/NC)C(O)P=S | 2.56 ± 0.03 | 0.63 ± 0.03 |  |
| C=C/C(=C\P(O)S)NC | 2.98 ± 0.03 | -0.02 ± 0.03 |  |
| CNC1=CC=P(S)=C1.O | 3.13 ± 0.03 | 0.35 ± 0.03 | loss of water |
| C/N=C1/CCP(S)C1O | 3.17 ± 0.03 | 0.26 ± 0.03 | [1,3] hydrogen shift |